Computed barriers and reaction energies (gas phase, no zero-point energy; products apart; from a machine-learned potential)

reactant: NCC[C@:1]1([F:2])CC=C[C@@H:3]1C=O
product: NCC[C:1]1=[C:3](C=O)C=CC1.[FH:2]
bonds: broken C1-F2, C3-H4; formed F2-H4
barrier: 216 ± 3 kJ/mol
reaction energy: +25 ± 3 kJ/mol

reactant: O=C[C@H]1[C@@](F)(CC[NH2:1])C[CH:2]=[CH:3]1
product: O=C[C@H]1[C@@]2(F)CC[NH:1][C@H:2](C2)[CH2:3]1
bonds: broken N1-H4; formed N1-C2, C3-H4
barrier: 247 ± 3 kJ/mol
reaction energy: -48 ± 3 kJ/mol

reactant: NCC[C@:1]1(F)C[CH:2]=C[C@@H:3]1C=O
product: NCC[C@:1]1(F)C[C@@H:2]1/C=[CH:3]\C=O
bonds: broken C1-C3; formed C1-C2
barrier: 310 ± 9 kJ/mol
reaction energy: +105 ± 3 kJ/mol

reactant: NCC[C@]1(F)CC=C[C@@H:1]1[CH:2]=O
product: NCCC1(F)CC=C[CH2:1]1.[O+]#[C-:2]
bonds: broken C1-C2, C2-H3; formed C1-H3
barrier: 325 ± 3 kJ/mol
reaction energy: -4 ± 3 kJ/mol

reactant: NCC[C@]1(F)CC=[CH:1][C@@H:2]1[CH:3]=O
product: NCCC(F)(CC=[CH2:1])[CH:2]=[C:3]=O
bonds: broken C1-C2, C2-H4, C3-H5; formed C1-H4, C2-H5
barrier: 368 ± 3 kJ/mol
reaction energy: +72 ± 3 kJ/mol

reactant: CCC1O/C(=C/[OH:1])C1=[O:2]
product: CCC1OC(C=[O:1])=C1[OH:2]
bonds: broken O1-H3; formed O2-H3
barrier: 74 ± 2 kJ/mol
reaction energy: +34 ± 2 kJ/mol

reactant: CCC1C(=O)/[C:2](=[CH:3]\O)[O:1]1
product: CCC(C(=O)[C:2]#[C:3]O)[OH:1]
bonds: broken O1-C2, C3-H4; formed O1-H4
barrier: 339 ± 2 kJ/mol
reaction energy: +54 ± 2 kJ/mol

reactant: O/C=C1/OC(C[CH3:1])[C:2]1=[O:3]
product: O/C=C1/O[C@H]2C[CH2:1][C@@:2]12[OH:3]
bonds: broken C1-H4; formed C1-C2, O3-H4
barrier: 346 ± 9 kJ/mol
reaction energy: +90 ± 2 kJ/mol

reactant: CC(F)C1=C=[CH:1][S:2]CN1
product: CC(F)/C(C#[CH:1])=[NH+]/C[S-:2]
bonds: broken C1-S2
barrier: 130 ± 3 kJ/mol
reaction energy: +94 ± 3 kJ/mol

reactant: CC(F)[C:1]1=C=C[S:2][CH2:3][NH:4]1
product: CC(F)[C:1]#CC=[S:2].[CH2:3]=[NH:4]
bonds: broken C1-N4, S2-C3
barrier: 145 ± 3 kJ/mol
reaction energy: +100 ± 3 kJ/mol

reactant: CC(F)C1=C=[CH:1][S:2][CH2:3][NH:4]1
product: CC(F)C(C#[CH:1])=[NH:4].[S:2]=[CH2:3]
bonds: broken C1-S2, C3-N4
barrier: 151 ± 3 kJ/mol
reaction energy: +94 ± 3 kJ/mol

reactant: CC(F)C1=C=[CH:1][S:2][CH2:3]N1
product: CC(F)C(=C=[CH2:1])N[CH:3]=[S:2]
bonds: broken C1-S2, C3-H4; formed C1-H4
barrier: 194 ± 3 kJ/mol
reaction energy: -53 ± 3 kJ/mol

reactant: C1=CSCNC=1[CH:2]([CH3:1])[F:3]
product: C1=CSCNC=1[CH:2]=[CH2:1].[FH:3]
bonds: broken C1-H4, C2-F3; formed F3-H4
barrier: 252 ± 3 kJ/mol
reaction energy: +57 ± 3 kJ/mol

reactant: CC(F)[C:1]1=[C:2]=CSC[NH:3]1
product: C[C@H](F)[C@@H:1]1[C:2]2=CSC[N:3]12
bonds: broken N3-H4; formed C1-H4, C2-N3
barrier: 262 ± 3 kJ/mol
reaction energy: +44 ± 3 kJ/mol

reactant: C=C(C)/C(=N/[C:2](C)(CC)[F:3])[CH3:1]
product: C=C(C)C(/N=[C:2](/C)CC)=[CH2:1].[FH:3]
bonds: broken C1-H4, C2-F3; formed F3-H4
barrier: 209 ± 3 kJ/mol
reaction energy: +69 ± 3 kJ/mol

reactant: C=C(C)/C(=N/[C:2](C)(F)[CH2:3]C)[CH3:1]
product: C=C(C)C(/N=[C:2](/C)F)=[CH2:1].C[CH3:3]
bonds: broken C1-H4, C2-C3; formed C3-H4
barrier: 335 ± 3 kJ/mol
reaction energy: +84 ± 3 kJ/mol